Isomers by computed energy, kJ/mol (gas phase, electronic energies; best shapes found; ±2 kJ/mol)

CC1=NNC(F)N1  0
C=C1NNC(F)N1  79
CC1=N[NH2+]C(F)[N-]1  111

---

C[C@H]1CC=N[C@H]1Cl  0
C[C@@H]1C=N[C@H](Cl)C1  0
[C-]#[N+]C(Cl)CCC  86
C/C=C/N=C\CCl  89